[1,3] hydrogen shift: 10 computed examples (gas phase, no zero-point energy; closed-shell steps only)

(barrier, reaction energy; kcal/mol)
CC1CSCCC1=O | CC1CSCC=C1O | 68.2 ± 0.6 | 11.2 ± 0.6
COC(=O)[Si@@H](Cl)[C@@H](C)N | CO/C([O-])=[Si](\Cl)C(C)[NH3+] | 53.0 ± 0.7 | 25.3 ± 0.6
Fc1ccc(NC(=S)Nc2ccco2)cc1 | Fc1ccc(/N=C(\[S-])[NH2+]c2ccco2)cc1 | 45.6 ± 1.1 | 30.4 ± 1.1
S=C(Nc1ccco1)NC1CCC1 | [S-]/C(=N\C1CCC1)[NH2+]c1ccco1 | 49.6 ± 0.9 | 34.9 ± 0.9
COC/C(S)=C\N | COCC(=S)CN | 59.9 ± 0.5 | 4.5 ± 0.5
C=C(C)NC(=S)NF | CC(C)=NC(=S)NF | 70.2 ± 0.6 | 2.8 ± 0.6
CC(=O)NC(=S)NO | C/C([O-])=N/C(=S)[NH2+]O | 55.5 ± 0.6 | 32.6 ± 0.6
CONC(N)=S | CONC(=N)S | 41.3 ± 0.4 | 15.3 ± 0.4
CC(C)(C)NC(=S)Nc1ccc(N)cc1 | CC(C)(C)N/C(S)=N\c1ccc(N)cc1 | 42.0 ± 1.1 | 18.0 ± 1.1
Cc1ccc(NC(=S)NS)cc1 | Cc1ccc(NC([S-])[NH+]=S)cc1 | 75.5 ± 2.2 | 40.9 ± 2.2